Calculated reactions, lowest barriers found (electronic energies, gas phase; products apart; machine-learned potential, ±0.6 kcal/mol)

C/C=C/C(=O)C(N)=O
- C/C=C/C1(O)OC1=N: Ea = 47.7 kcal/mol; reaction energy +45.6 kcal/mol
- CC1C=C(O)C(=N)O1: Ea = 48.5 kcal/mol; reaction energy +8.2 kcal/mol
- C/C=C/C(=O)C(=N)O: Ea = 50.1 kcal/mol; reaction energy +13.8 kcal/mol  ([1,3] hydrogen shift)
- CC1C=C(C(N)=O)O1: Ea = 50.4 kcal/mol; reaction energy +25.9 kcal/mol  (ring closure (ring of 4))
- C=C/C=C(\O)C(N)=O: Ea = 65.3 kcal/mol; reaction energy +5.5 kcal/mol  ([1,5] hydrogen shift)
- C=CC.N=C=O.[C-]#[O+]: Ea = 74.7 kcal/mol; reaction energy +24.1 kcal/mol
- CC=C=C(O)C(N)=O: Ea = 76.3 kcal/mol; reaction energy +21.7 kcal/mol  ([1,3] hydrogen shift)